Easiest reactions found, calculated (gas phase, no zero-point energy; products apart; closed-shell steps only; ±0.6 kcal/mol)

{
  "reactant": "C=CC(=O)C(=N)C(C)N",
  "reactions_kcal_mol": [
    {
      "product": "CC(N)C#N.CC=C=O",
      "barrier": 56,
      "reaction_energy": 13
    },
    {
      "product": "C=CC(=O)/C(N)=C(/C)N",
      "barrier": 71,
      "reaction_energy": -5,
      "type": "[1,3] hydrogen shift"
    },
    {
      "product": "C[C@@H]1N=C([C@@H](C)N)C1=O",
      "barrier": 88,
      "reaction_energy": 8
    },
    {
      "product": "C=CC(=O)C=N.CC=N",
      "barrier": 106,
      "reaction_energy": 25
    }
  ]
}

{
  "reactant": "CC1=NC(=O)CC1F",
  "reactions_kcal_mol": [
    {
      "product": "C=C1NC(=O)CC1F",
      "barrier": 71,
      "reaction_energy": -4,
      "type": "[1,3] hydrogen shift"
    },
    {
      "product": "C=C(F)C(C)N=C=O",
      "barrier": 74,
      "reaction_energy": 10
    },
    {
      "product": "CC1=NC(O)=CC1F",
      "barrier": 78,
      "reaction_energy": 15,
      "type": "[1,3] hydrogen shift"
    },
    {
      "product": "CC1=C(F)CC(=O)N1",
      "barrier": 80,
      "reaction_energy": -1
    },
    {
      "product": "CC(=N)C(F)C=C=O",
      "barrier": 88,
      "reaction_energy": 26
    },
    {
      "product": "CC1=C(F)CC(O)=N1",
      "barrier": 96,
      "reaction_energy": 10,
      "type": "[1,5] hydrogen shift"
    }
  ]
}

{
  "reactant": "C[C@@](F)(NS)[C@]1(N)C[Si@H]1S",
  "reactions_kcal_mol": [
    {
      "product": "C/C(NS)=C(\\N)C[SiH](F)S",
      "barrier": 22,
      "reaction_energy": -59
    },
    {
      "product": "CC1(F)[NH+](S)[SiH]([S-])C1(C)N",
      "barrier": 44,
      "reaction_energy": -22
    },
    {
      "product": "C[C@](N)([SiH]=S)[C@](C)(F)NS",
      "barrier": 47,
      "reaction_energy": -9
    }
  ]
}

{
  "reactant": "C=C1SC(=O)SCC1N",
  "reactions_kcal_mol": [
    {
      "product": "C=C(S)C1CSC(=O)N1",
      "barrier": 32,
      "reaction_energy": -10
    },
    {
      "product": "C=C1C=CSC(=O)S1.N",
      "barrier": 64,
      "reaction_energy": 12,
      "type": "loss of ammonia"
    },
    {
      "product": "C[C@@]12N[C@@H]1CSC(=O)S2",
      "barrier": 76,
      "reaction_energy": 10
    },
    {
      "product": "C=C(SC=O)C(N)C=S",
      "barrier": 77,
      "reaction_energy": 26
    },
    {
      "product": "C=C(N)C(=C)SC(O)=S",
      "barrier": 78,
      "reaction_energy": 18
    }
  ]
}